Calculated reaction energies (gas phase, electronic energies; products apart; ±0.02 eV)

{"reactant": "CC(C)(S)C1=NNC1", "reactions_ev": [{"product": "C=C(N=N)C(C)(C)S", "reaction_energy": -0.09, "type": "ring opening"}, {"product": "C=N.CC(C)(S)C#N", "reaction_energy": -0.73, "type": "retro-[2+2] cycloaddition"}, {"product": "CC(C)(S)C1[CH-][NH+]=N1", "reaction_energy": 1.17, "type": "[1,2] hydrogen shift"}, {"product": "CN/N=C1\\SC1(C)C", "reaction_energy": -0.13}]}